Computed reactions and their energies (electronic energies, gas phase; reactants and products apart; closed-shell steps only; from a machine-learned potential)

reaction, reaction energy (kcal/mol)
C=N/C(N)=N/C.S[C@@]12CC[C@@H]1O2>>CN/C(N)=N\C[C@H]1C[C@@]2(S)O[C@@H]12  -22.9 ± 0.8
CC(Cl)(ON)C(=N)O>>CC(Cl)(ON)C(N)=O  -13.2 ± 0.6
CC(Cl)(ON)C(=N)O>>C=C(ON)C(=N)O.Cl  17.9 ± 0.6
CC(Cl)(ON)C(=N)O>>C[C@@]1(Cl)ON[C@]1(N)O  9.8 ± 0.6
CC(Cl)(ON)C(=N)O>>CC(Cl)(C#N)ON.O  13.9 ± 0.6
C=CCCC(C)COC>>C=C(C)COC.C=CC  21.6 ± 0.4
C=CCCC(C)COC>>C=CCCC(C)C.C=O  8.9 ± 0.4
C=CCCC(C)COC>>C.C=CCCC(C)C=O  -1.5 ± 0.4
C=CCCC(C)COC>>COCC1(C)CCCC1  -17.3 ± 0.4
C=CCCC(C)COC>>CO[C@@H]1CCCC[C@H]1C  -24.0 ± 0.4
CC1=CC2=C(COC2N)C1>>C[C@@H]1C=C2CO[C@H](N)C2=C1  3.5 ± 0.7
CC1=CC2=C(COC2N)C1>>CC1=C[C@@H]2CO[C@H](N)C2=C1  5.1 ± 0.7
CC1=CC2=C(COC2N)C1>>CC1=CC(C=N)=C(CO)C1  -0.3 ± 0.7
CC1=CC2=C(COC2N)C1>>CC1=Cc2cocc2C1.N  2.9 ± 0.7
C[C@@H]1CCC[C@]1(C)[C@H](C)N[SiH3]>>C=C[C@@]1(C)CCC[C@H]1C.N[SiH3]  16.3 ± 0.8
C[C@@H]1CCC[C@]1(C)[C@H](C)N[SiH3]>>C=CN[SiH3].C[C@@H]1CCC[C@H]1C  19.1 ± 0.8
C/C=C\[C@]12C[C@@]1(C(=O)OC)C2>>C=CC=C1CC(C(=O)OC)C1  -15.9 ± 0.4
C/C=C\[C@]12C[C@@]1(C(=O)OC)C2>>CC/C=C1\C=C(C(=O)OC)C1  -12.9 ± 0.4